Calculated reactions, lowest barriers found (gas phase, electronic energies; products apart; from a machine-learned potential)

Reactant: CC/C(O)=C(\CC)C(C)S
Product: C/C=C(/CC)C(=O)CC.S
Barrier: 33.5 ± 0.7 kcal/mol
Reaction energy: +9.7 ± 0.7 kcal/mol

Reactant: CC/C(O)=C(\CC)C(C)S
Product: C=C/C(CC)=C(\O)CC.S
Barrier: 61.8 ± 2.1 kcal/mol
Reaction energy: +20.0 ± 0.7 kcal/mol

Reactant: CC/C(O)=C(\CC)C(C)S
Product: C.CCC(=O)/C(=C\S)CC
Barrier: 67.5 ± 0.7 kcal/mol
Reaction energy: +8.2 ± 0.7 kcal/mol

Reactant: CC/C(O)=C(\CC)C(C)S
Product: CC=C=C(CC)C(C)S.O
Barrier: 82.1 ± 0.7 kcal/mol
Reaction energy: +26.2 ± 0.7 kcal/mol

Reactant: CC/C(O)=C(\CC)C(C)S
Product: C.C=C(/C(O)=C\C)C(C)S
Barrier: 82.7 ± 2.1 kcal/mol
Reaction energy: +20.5 ± 0.7 kcal/mol

Reactant: CC/C(O)=C(\CC)C(C)S
Product: CC.CCC(=C=O)C(C)S
Barrier: 91.0 ± 0.7 kcal/mol
Reaction energy: +18.1 ± 0.7 kcal/mol